Loss of acetaldehyde: 12 computed examples (gas phase, electronic energies; products apart; closed-shell steps only; machine-learned potential)

(barrier, reaction energy; kJ/mol)
- CCOC(C)C(N)=C=O → C/C=C(/N)C=O.CC=O: 197 ± 3, -22 ± 3
- CC(=O)CSSCOC(C)=O → CC(=O)CSSC=O.CC=O: 313 ± 3, +106 ± 3
- C=C(NN)[C@@](C)(F)[C@@H](C)O → C=C(NN)C(C)F.CC=O: 324 ± 3, +63 ± 3
- C=COC(C)(O)C(=N)CC → CC=O.CCC(=N)C(C)=O: 168 ± 3, +10 ± 3
- C=C(CO)[C@@H](O)[C@@H](C)O → C/C(=C/O)CO.CC=O: 188 ± 2, +45 ± 2
- C/C(=C/O)OC(C)O → CC(O)C=O.CC=O: 190 ± 1, +29 ± 1
- C=C(COCC(C)O)OC → C=C(COC)OC.CC=O: 429 ± 2, +75 ± 2
- C=COC(C)(O)C(=N)CC → C=C(O)C(=N)CC.CC=O: 190 ± 3, +33 ± 3
- C=C(C)C[C@@H](C)[C@H](C)O → C=C(C)CCC.CC=O: 383 ± 2, +63 ± 2
- C=C=NC(C)(CC)OC=C → C=C=N/C(C)=C\C.CC=O: 192 ± 3, +22 ± 3
- C/C(=C/O)OC(C)O → CC(=O)CO.CC=O: 163 ± 1, +10 ± 1
- CCNC#CCCC(C)O → CC=O.CCC#CNCC: 377 ± 3, +58 ± 3